Isomers by computed energy, kJ/mol (electronic energies, gas phase; best shapes found; machine-learned potential, ±2 kJ/mol)

CCc1cc(O)sc1F < CC/C(=C\C=O)C(F)=S < CCC(=C=CO)C(F)=S < CCC1=C(C=O)C1(F)S < CC/C(C#CO)=C(\F)S
0, 48, 131, 186, 198

C=C(C=O)CC#N ≈ C=C(C)C(=O)C#N < C=C1CC(=N)C1=O < N=C1C(=O)[C@H]2C[C@@H]12 < C=C1C(=O)[C@H]2N[C@@H]12
0, 0, 95, 106, 159